Lowest calculated barriers found (electronic energies, gas phase; relative to separate molecules; machine-learned potential, ±1 kcal/mol)

product, reaction energy, barrier (kcal/mol)

Reactions of C=P.C[Si](C)(Cl)Cc1ccc(F)cc1
C[Si](C)(Cl)CC1=C[C@H]2CP[C@@H]1C=C2F	-7.2	18.6